Lowest calculated barriers found (gas phase, no zero-point energy; products apart; closed-shell steps only)

C[C@]1(F)CNO[C@H]1S
1. CC(F)(C=S)CNO; barrier 41 ± 1 kcal/mol, ΔE 12 ± 1 kcal/mol
2. C[C@](F)(C=N)[C@@H](O)S; barrier 58 ± 2 kcal/mol, ΔE -27 ± 1 kcal/mol
3. CC1=CNOC1S.F; barrier 65 ± 1 kcal/mol, ΔE 13 ± 1 kcal/mol  (loss of hydrogen fluoride)
4. C=C1CNOC1S.F; barrier 65 ± 1 kcal/mol, ΔE 16 ± 1 kcal/mol  (loss of hydrogen fluoride)
5. C[C@H]1CNO[C@]1(F)S; barrier 76 ± 1 kcal/mol, ΔE -3 ± 1 kcal/mol

CC/C=N/[Si](F)(Cl)CP
1. CC[C@H]1N[Si@@](F)(Cl)CP1; barrier 47 ± 1 kcal/mol, ΔE -19 ± 1 kcal/mol
2. C/C=C/N[Si](F)(Cl)CP; barrier 69 ± 1 kcal/mol, ΔE -1 ± 1 kcal/mol  ([1,3] hydrogen shift)
3. C=P.CC/C=N/[SiH](F)Cl; barrier 69 ± 1 kcal/mol, ΔE 37 ± 1 kcal/mol
4. CC/C=N/[Si](F)(P)CCl; barrier 80 ± 1 kcal/mol, ΔE 33 ± 1 kcal/mol

C[C@](O)(F)P1C[C@@H]1N
1. CC(=O)P1CC1N.F; barrier 43 ± 1 kcal/mol, ΔE 8 ± 1 kcal/mol  (loss of hydrogen fluoride)
2. C=P(=CN)C(C)(O)F; barrier 54 ± 2 kcal/mol, ΔE 40 ± 1 kcal/mol  (ring opening)
3. CC(O)(F)/P=C\CN; barrier 58 ± 1 kcal/mol, ΔE 11 ± 1 kcal/mol
4. C=C(F)P1CC1N.O; barrier 83 ± 1 kcal/mol, ΔE 25 ± 1 kcal/mol  (loss of water)
5. CP(C=N)C(C)(O)F; barrier 97 ± 1 kcal/mol, ΔE -1 ± 1 kcal/mol

CC1=NCCC(F)/C1=C\N
1. CC1=NCCC=C1C=N.F; barrier 27 ± 1 kcal/mol, ΔE 16 ± 1 kcal/mol  (loss of hydrogen fluoride)
2. C=C1NCCC(F)/C1=C\N; barrier 63 ± 1 kcal/mol, ΔE 11 ± 1 kcal/mol  ([1,3] hydrogen shift)